Retro-[4+2] cycloaddition, calculated reaction energy and barrier (gas phase, electronic energies; products apart; ±0.03 eV)

reaction energy, barrier in eV
FC1=C2CCOC1COC2 → C=C1CCOC=C1F.C=O: -0.87, 0.78
CC1=C=C(CN)OCN1N → C/C(C#CCN)=N\N.C=O: -0.13, 0.91
NNC1=C=CN=CO1 → C#CC(=O)NN.C#N: -0.45, 1.13
C=NC1=C=C(C)COC1=N → C=NC(=C=N)C#CC.C=O: 0.97, 1.90
CN1CSC2(CC2)OC1Cl → C=[N+](C)C([O-])Cl.S=C1CC1: 2.36, 2.24
COC1CC=CSC1 → C=CC=S.C=COC: 1.70, 2.31